Calculated barriers (electronic energies, gas phase; machine-learned potential)

C=C=CS[C@@H]1N(N)[C@]1(C)O

| product | barrier (kcal/mol) | kind |
|---|---|---|
| C=C=CSCC(C)(O)N=N | 39.8 ± 2.1 |  |
| C#CC.CC1(O)C(=S)N1N | 51.5 ± 0.7 |  |
| C=C=CS[C-]1N([NH3+])C1(C)O | 61.6 ± 0.7 | [1,3] hydrogen shift |
| C=C=CSC(NN)C(=C)O | 66.6 ± 0.7 |  |